Reactions found by calculation (electronic energies, gas phase; reactants and products apart; closed-shell steps only; from a machine-learned potential)

reactant: C[C@@H:1](S[C@H]1CCCOC1)[CH2:2][OH:3]
product: C[C:1](SC1CCCOC1)=[CH2:2].[OH2:3]
bonds: broken C1–H4, C2–O3; formed O3–H4
barrier: 76.5 ± 0.8 kcal/mol
reaction energy: +10.3 ± 0.8 kcal/mol

reactant: C[C@H:1]([CH2:2][OH:3])[S:4][C@H]1CCCOC1
product: C[CH-:1][SH+:4]C1CCCOC1.[CH2:2]=[O:3]
bonds: broken C1–C2, O3–H5; formed S4–H5
barrier: 93.2 ± 0.8 kcal/mol
reaction energy: +80.5 ± 0.8 kcal/mol

reactant: C[C@H](CO)S[C@H]1CC[CH2:1][O:2][CH2:3]1
product: C[C@H](CO)S[C@@H](CC[CH3:1])[CH:3]=[O:2]
bonds: broken C1–O2, C3–H4; formed C1–H4
barrier: 93.2 ± 2.1 kcal/mol
reaction energy: +1.8 ± 0.8 kcal/mol

reactant: C[C@H](CO)S[C@H]1CC[CH2:1][O:2][CH2:3]1
product: C[C@H](CO)S[C@@H](CC[CH:1]=[O:2])[CH3:3]
bonds: broken C1–H4, O2–C3; formed C3–H4
barrier: 94.8 ± 2.2 kcal/mol
reaction energy: +0.5 ± 0.8 kcal/mol

reactant: C[C@@H:1](S[C@H]1CCCOC1)[CH2:2][OH:3]
product: C[CH2:1]SC1CCCOC1.[CH2:2]=[O:3]
bonds: broken C1–C2, O3–H4; formed C1–H4
barrier: 99.4 ± 0.8 kcal/mol
reaction energy: +22.8 ± 0.8 kcal/mol

---

reactant: FC1([OH:3])NS1.O=C1S[C:1](=[S:2])C23CP12=N3
product: O=C1S[C:1]([SH:2])([O:3]C2(F)NS2)C23CP12=N3
bonds: broken O3–H4; formed C1–O3, S2–H4
barrier: 36.2 ± 1.0 kcal/mol
reaction energy: -9.8 ± 1.0 kcal/mol